Calculated reactions and barriers (gas phase, no zero-point energy; relative to separate molecules; products apart, ions in contact; machine-learned potential)

CC(C)[C:2](C)([O:1]C)[CH2:3][SiH3:4] → CC(C)[C:2](C)=[CH2:3].C[O:1][SiH3:4] (fragmentation): broken O1-C2, C3-Si4; formed O1-Si4; energy change -6 ± 1 kcal/mol   barrier 33 ± 1 kcal/mol

CC(C)[C:2](C)([O:1]C)[CH2:3][SiH3] → CC(C)/[C:2](C)=[CH:3]\[SiH3].C[OH:1] (loss of methanol): broken O1-C2, C3-H4; formed O1-H4; energy change 16 ± 1 kcal/mol   barrier 64 ± 1 kcal/mol

C[O:1][C:2](C)(C[SiH3])[CH:3](C)C → C[C:2](C[SiH3])=[C:3](C)C.C[OH:1] (loss of methanol): broken O1-C2, C3-H4; formed O1-H4; energy change 15 ± 1 kcal/mol   barrier 67 ± 1 kcal/mol

C[C:1](N)([OH:2])[O:3]c1ccccc1 → C[C:1](N)=[O:2].c1ccc([OH:3])cc1 (fragmentation): broken C1-O3, O2-H4; formed O3-H4; energy change -4 ± 1 kcal/mol   barrier 25 ± 1 kcal/mol

C[C:1](N)([OH:2])[O:3]c1cccc[cH:4]1 → C1=CC(=[O:3])[CH2:4]C=C1.C[C:1](N)=[O:2] (fragmentation): broken C1-O3, O2-H5; formed C4-H5; energy change 14 ± 1 kcal/mol   barrier 31 ± 1 kcal/mol

C[C:1](O)([NH2:2])[O:3]c1ccccc1 → C[C:1](O)=[NH:2].c1ccc([OH:3])cc1 (fragmentation): broken C1-O3, N2-H4; formed O3-H4; energy change 6 ± 1 kcal/mol   barrier 35 ± 1 kcal/mol

C[C:1](Oc1ccccc1)([OH:2])[NH2:3] → C[C:1](Oc1ccccc1)=[O:2].[NH3:3] (loss of ammonia): broken C1-N3, O2-H4; formed N3-H4; energy change -2 ± 1 kcal/mol   barrier 38 ± 1 kcal/mol

C[C:1](Oc1ccccc1)([OH:2])[NH2:3] → C[C:1](Oc1ccccc1)=[NH:3].[OH2:2] (loss of water): broken C1-O2, N3-H4; formed O2-H4; energy change 9 ± 1 kcal/mol   barrier 54 ± 1 kcal/mol

N[C:1](Oc1ccccc1)([OH:2])[CH3:3] → N[C:1](Oc1ccccc1)=[O:2].[CH4:3] (loss of methane): broken C1-C3, O2-H4; formed C3-H4; energy change -9 ± 1 kcal/mol   barrier 81 ± 1 kcal/mol

C/[C:4](=C/[O:3][CH2:2][CH3:1])OC=O → C[CH:4](C=[O:3])OC=O.[CH2:1]=[CH2:2] (loss of ethylene): broken C1-H5, C2-O3; formed C4-H5; energy change 9 ± 1 kcal/mol   barrier 50 ± 1 kcal/mol

CCO/C=C(/C)[O:1][CH:2]=O → CCO/C=C(/C)[OH:1].[O+]#[C-:2] (loss of carbon monoxide): broken O1-C2, C2-H3; formed O1-H3; energy change 5 ± 1 kcal/mol   barrier 60 ± 1 kcal/mol

CCO/C=[C:1](/[CH3:2])[O:3]C=[O:4] → C(=[O:3])[OH:4].CCOC=[C:1]=[CH2:2] (loss of formic acid): broken C1-O3, C2-H5; formed O4-H5; energy change 28 ± 1 kcal/mol   barrier 66 ± 1 kcal/mol

C/C(=C/[O:3][CH2:2][CH3:1])OC=O → C/C(=C/[OH:3])OC=O.[CH2:1]=[CH2:2] (loss of ethylene): broken C1-H4, C2-O3; formed O3-H4; energy change 16 ± 1 kcal/mol   barrier 66 ± 1 kcal/mol

C[CH2:1][O:2]/C=[C:3](/C)OC=O → C[CH2:1][C:3](C)(C=[O:2])OC=O ([1,3] shift of a group): broken C1-O2; formed C1-C3; energy change -19 ± 1 kcal/mol   barrier 80 ± 2 kcal/mol

CCO/[CH:1]=C(\O[CH:3]=[O:4])[CH3:2] → CCO[CH:1]1C(=[CH2:2])O[CH2:3][O:4]1 (rearrangement): broken C2-H5; formed C1-O4, C3-H5; energy change 8 ± 1 kcal/mol   barrier 88 ± 1 kcal/mol

C=C1C[C:2]1(C#[CH:1])[CH2:3][SH:4] → C=C1C[C:2]1=C=[CH2:1].[CH2:3]=[S:4] (fragmentation): broken C2-C3, S4-H5; formed C1-H5; energy change 35 ± 1 kcal/mol   barrier 50 ± 1 kcal/mol

C=[C:5]1C[C:3]1(C[SH:4])[C:2]#[CH:1] → C=[C:5]1C[C:3]2=[C:2]1[CH2:1][S:4]C2 (rearrangement): broken C3-C5, S4-H6; formed C1-S4, C1-H6, C2-C5; energy change -36 ± 1 kcal/mol   barrier 51 ± 1 kcal/mol

C#C[C:1]1([CH2:2][SH:3])CC1=[CH2:4] → C#C[C:1]1=C([CH3:4])C1.[CH2:2]=[S:3] (fragmentation): broken C1-C2, S3-H5; formed C4-H5; energy change 36 ± 1 kcal/mol   barrier 52 ± 1 kcal/mol

C=N/C(Cl)=[CH:3]\F.ClC1CC[O:1][O:2]1 → C=[N+]=C(Cl)[C@H:3](F)[O:1]CC[C@H](Cl)[O-:2] (two become one): broken O1-O2; formed O1-C3; energy change -12 ± 2 kcal/mol   barrier 20 ± 1 kcal/mol

C=N/C(Cl)=[CH:4]\F.ClC1C[CH2:1][O:2][O:3]1 → C=[N+]=C(Cl)[CH2:4]F.ClC(C[CH:1]=[O:2])[O-:3] (exchange): broken C1-H5, O2-O3; formed H5-C4; energy change -2 ± 2 kcal/mol   barrier 38 ± 2 kcal/mol

C/[CH:1]=N/[CH2:2]O.O=C1N=C[C:3]1=[S:4] → C[C@H:1](/N=[CH:2]/O)[S:4][C@@H:3]1C=NC1=O (addition): broken C2-H5; formed C1-S4, H5-C3; energy change -34 ± 1 kcal/mol   barrier 14 ± 1 kcal/mol

O=C1N=C[C:3]1=[S:4].OC/[N:2]=C/[CH3:1] → O=C1N=C[CH:3]1[S:4][N:2](C=[CH2:1])CO (addition): broken C1-H5; formed N2-S4, H5-C3; energy change -11 ± 1 kcal/mol   barrier 27 ± 1 kcal/mol

C/C=N/C[OH:1].O=C1C(=S)[CH:3]=[N:2]1 → C/C=N/C[O:1][CH:3]1C(=S)C(=O)[NH:2]1 (addition): broken O1-H4; formed O1-C3, H4-N2; energy change -28 ± 1 kcal/mol   barrier 32 ± 1 kcal/mol

N#C[C@:1](C[C@H]1CO1)([OH:2])[NH2:3] → N#C[C:1](CC1CO1)=[O:2].[NH3:3] (loss of ammonia): broken C1-N3, O2-H4; formed N3-H4; energy change 14 ± 1 kcal/mol   barrier 42 ± 1 kcal/mol

N#C[C@:1](C[C@H]1CO1)([OH:2])[NH2:3] → N#C[C:1](CC1CO1)=[NH:3].[OH2:2] (loss of water): broken C1-O2, N3-H4; formed O2-H4; energy change 14 ± 1 kcal/mol   barrier 58 ± 1 kcal/mol

N#C[C@@](N)(O)C[C@H:1]1[CH2:2][O:3]1 → N#CC(N)(O)C[CH2:1][CH:2]=[O:3] (rearrangement): broken C1-O3, C2-H4; formed C1-H4; energy change -20 ± 1 kcal/mol   barrier 68 ± 2 kcal/mol

NCC(N=C=C(Cl)[NH2:2])=[O:1] → NC/C(=N/[C]C(Cl)=[NH:2])[OH:1] ([1,6] hydrogen shift): broken N2-H3; formed O1-H3; energy change 23 ± 1 kcal/mol   barrier 35 ± 1 kcal/mol

NCC(=O)[N:1]=C=C(Cl)[NH2:2] → NCC(=O)[NH:1][C]C(Cl)=[NH:2] ([1,4] hydrogen shift): broken N2-H3; formed N1-H3; energy change 10 ± 1 kcal/mol   barrier 38 ± 1 kcal/mol

NC[C:1](=O)[N:2]=C=[C:3](N)Cl → NC[C:1](=O)[C:3](N)(Cl)C#[N:2] ([1,3] shift of a group): broken C1-N2; formed C1-C3; energy change -23 ± 1 kcal/mol   barrier 42 ± 1 kcal/mol

NCC(=O)N=[C:1]=C(Cl)[NH2:2] → NCC(=O)/N=[CH:1]/C(Cl)=[NH:2] ([1,3] hydrogen shift): broken N2-H3; formed C1-H3; energy change -21 ± 1 kcal/mol   barrier 47 ± 1 kcal/mol

N[CH2:1][C:2](=O)[N:3]=C=[C:4](N)Cl → N[CH:1]=[C:2]=O.N[CH:4](Cl)C#[N:3] (fragmentation): broken C1-H5, C2-N3; formed C4-H5; energy change 7 ± 1 kcal/mol   barrier 53 ± 1 kcal/mol